[1,3] hydrogen shift, calculated barrier and reaction energy (gas phase, no zero-point energy; closed-shell steps only; machine-learned potential, ±0.5 kcal/mol)

barrier, reaction energy in kcal/mol
[BH3-]OC(C)=[NH2+]>>[BH3-][OH+]C(C)=N  53  +25
C=C[C@H]1S[C@@H](C)NC1=N>>C=C[C@H]1S[C@@H](C)N=C1N  47  -6
CCC1COCC1=O>>CCC1=C(O)COC1  80  +11
CCC(F)/C=C/O>>CCC(F)CC=O  62  -7
CSN(C)C(=N)NP>>CS[NH+](C)C(=N)[N-]P  52  +34
N=C(O)NCCN>>N=C([O-])[NH2+]CCN  41  +13